Substituent effects on [R]C=CCCl with methyl azide ([3+2] cycloaddition), calculated (gas phase, no zero-point energy; relative to separate molecules; lowest routes found; ±0.03 eV)

R = oxiranyl: CN=[N+]=[N-].ClC/C=C\C1CO1 → CN1N=N[C@@H]([C@H]2CO2)[C@H]1CCl

barrier, eV
C#C/C=C\CCl.CN=[N+]=[N-] → C#C[C@@H]1N=NN(C)[C@@H]1CCl: 0.88
CN=[N+]=[N-].ClC/C=C\c1cccs1 → CN1N=N[C@@H](c2cccs2)[C@H]1CCl: 1.06
CN=[N+]=[N-].O=C/C=C\CCl → CN1N=N[C@@H](C=O)[C@H]1CCl: 0.61
C=CCCl.CN=[N+]=[N-] → CN1N=NCC1CCl: 0.78
CN=[N+]=[N-].ClC/C=C\C1CO1 → CN1N=N[C@@H]([C@H]2CO2)[C@H]1CCl: 0.77